Computed reactant, transition state and product (electronic energies, gas phase; ±1.3 kcal/mol)

C[C@H](N)[C@H]1ON1C → CNC(=O)C(C)N

Reactant (Å):
C 1.30 1.49 -0.25
C 0.92 0.32 0.64
N 2.09 -0.52 0.87
C -0.22 -0.45 0.03
O -0.90 -1.34 0.88
N -1.54 -0.08 0.38
C -2.54 -0.45 -0.62
H 0.44 2.14 -0.41
H 2.10 2.06 0.21
H 1.65 1.13 -1.22
H 0.57 0.68 1.60
H 2.46 -0.87 -0.00
H 1.84 -1.33 1.43
H -0.05 -0.83 -0.98
H -3.46 -0.71 -0.11
H -2.21 -1.28 -1.24
H -2.71 0.44 -1.23

Transition state (Å), 39.0 kcal/mol above it:
C 1.28 1.43 -0.12
C 0.92 0.21 0.70
N 2.08 -0.63 0.90
C -0.27 -0.51 -0.01
O -0.67 -1.56 0.74
N -1.42 0.37 -0.09
C -2.56 -0.26 -0.71
H 0.40 2.05 -0.31
H 2.02 2.02 0.43
H 1.71 1.13 -1.07
H 0.54 0.51 1.68
H 2.47 -0.91 0.01
H 1.85 -1.47 1.41
H 0.06 -0.78 -1.03
H -3.31 -0.49 0.06
H -2.33 -1.18 -1.26
H -3.02 0.48 -1.37

Product (Å), at -64.9 kcal/mol:
C 1.31 1.41 -0.11
C 0.85 0.33 0.85
N 1.98 -0.54 1.19
C -0.36 -0.49 0.39
O -0.61 -1.57 0.90
N -1.16 0.05 -0.55
C -2.33 -0.67 -1.02
H 0.55 2.17 -0.26
H 2.20 1.89 0.29
H 1.57 0.98 -1.08
H 0.53 0.80 1.78
H 2.36 -0.93 0.33
H 1.62 -1.33 1.71
H -0.88 0.89 -1.02
H -2.97 -0.92 -0.19
H -2.04 -1.60 -1.51
H -2.87 -0.04 -1.72

Changing bonds at start, saddle and product (Å; atoms numbered as listed): C4-H14 1.09, 1.11, 2.04; O5-N6 1.50, 2.22, 2.25; N6-H14 2.16, 2.09, 1.00